Addition: 10 computed examples (gas phase, no zero-point energy; relative to separate molecules; closed-shell steps only)

(barrier, reaction energy; kcal/mol)
- C=CC(=O)OC.C=P(C)(C)C → C=P(C)(C)CC/C=C(\O)OC: 63 ± 1, -4 ± 1
- COC(=O)/C=C/c1ccccc1.S → COC(=O)C(S)Cc1ccccc1: 55 ± 2, -15 ± 1
- COC(=O)/C=C/c1ccccc1.[SiH4] → CO/C(=C/Cc1ccccc1)O[SiH3]: 35 ± 1, -22 ± 1
- Br.COC(=O)/C=C/c1ccc(Cl)cc1 → COC(=O)/C=C/[C@@H]1C=CC(Cl)=C[C@H]1Br: 49 ± 1, 17 ± 1
- CN.COC(=O)/C=C/CN → CNC(CCN)C(=O)OC: 47 ± 1, -18 ± 1
- COC(=O)/C=C\C#N.P → COC(=O)/C=C\C(=N)P: 48 ± 2, -5 ± 1
- COC(=O)/C=C/SC.F → COC(O)(F)/C=C/SC: 34 ± 1, 7 ± 1
- CC(=O)/C=N/N.ON1CC12CO2 → C[C@@](O)(/C=N/N)ON1C[C@@]12CO2: 39 ± 1, -9 ± 1
- N/C(Br)=C/Cl.O/C=N\O → NC(Br)(CCl)O/C=N\O: 45 ± 1, -15 ± 1
- C=CC(=O)OC.S → COC(=O)CCS: 48 ± 1, -21 ± 1